Loss of acetaldehyde: 6 computed examples (gas phase, no zero-point energy; products apart; closed-shell steps only)

(reaction energy, barrier; kJ/mol)
C=CO/C(N)=C/C → CC=C=N.CC=O: +54 ± 2, 203 ± 2
CCC1(CN)OCCO1 → CC=O.CCC(=O)CN: +23 ± 3, 345 ± 3
CCOC(S)=C=N → CC=O.NC#CS: +46 ± 2, 222 ± 2
C=COC(=C)C(C)=O → C#CC(C)=O.CC=O: +100 ± 1, 263 ± 1
C=CO[C@@]1(C)CPCO[C@H]1C → CC1=CPCOC1C.CC=O: +21 ± 3, 187 ± 3
CCN(CO)C(C)O → CC=O.CCNCO: +61 ± 2, 169 ± 2